Isomers by computed energy, eV (gas phase, no zero-point energy; best shapes found; from a machine-learned potential)

C=C/C=C(CO)/N=C(\C)F  0.00
C=C(F)/N=C(\C=C/C)CO  0.32 ± 0.03
C=C[C@@H]1C(CO)=N[C@@]1(C)F  0.37 ± 0.03

CC(C)=CCC=C=S  0.00
CC1(C)[C@@H]2C(=S)C[C@@H]21  0.18 ± 0.02
CC1(C)[C@@H]2C[C@H]1C2=S  0.91 ± 0.02

CC(=O)N(F)SN  0.00
C/C(=N\F)OSN  0.39 ± 0.02
C=C(O)N(F)SN  0.86 ± 0.02

CC(=N)C1(C)CCCC1  0.00
CC1(CC=N)CCCC1  0.18 ± 0.03
C/N=C/C1(C)CCCC1  0.31 ± 0.03
CC1(C2CN2)CCCC1  0.85 ± 0.03

CCO/C=N/S  0.00
C=NSOCC  0.52 ± 0.09
CCO/C=[NH+]/[S-]  0.52 ± 0.09
CCOCN=S  1.15 ± 0.09

C[C@@H]1C(=O)C[C@]1(C)C#N  0.00
C[C@@H]1C(O)=C[C@]1(C)C#N  0.55 ± 0.03
C=CC(=O)CC(C)=C=N  1.12 ± 0.03